Computed reactions, easiest found (gas phase, no zero-point energy; reactants and products apart)

CNC1(N)CCN1

| product | barrier (kcal/mol) | reaction energy (kcal/mol) |
|---|---|---|
| C/N=C(\N)CCN | 36 ± 1 | -20 ± 1 |
| CNC(=N)CCN | 37 ± 1 | -20 ± 1 |
| C=C.CNC(=N)N | 52 ± 1 | -1 ± 1 |
| CN.NC1=NCC1 | 60 ± 1 | +12 ± 1 |

---

C[C@H]1CC[C@](C)(N)O1

| product | barrier (kcal/mol) | reaction energy (kcal/mol) |
|---|---|---|
| CC(=N)CCC(C)O | 52 ± 1 | +8 ± 1 |
| CCC(C)OC(C)=N | 89 ± 1 | +4 ± 1 |
| C.CC1CCC(=N)O1 | 89 ± 2 | +9 ± 1 |

---

C#CCOC(=O)CN(C)C

| product | barrier (kcal/mol) | reaction energy (kcal/mol) |
|---|---|---|
| C=C=COC(=O)CN(C)C | 45 ± 1 | 0 ± 1 |
| C#CCOC(=C)O.C=NC | 71 ± 1 | +38 ± 1 |
| C#CCO/C(O)=C\N(C)C | 76 ± 1 | +29 ± 1 |
| CN(C)CC1(O)C=C=CO1 | 99 ± 2 | +46 ± 1 |

---

C#C[C@]12O[C@H]1P2

| product | barrier (kcal/mol) | reaction energy (kcal/mol) |
|---|---|---|
| C#CC(=P)C=O | 15 ± 1 | -46 ± 1 |
| C#CC(=O)C=P | 18 ± 1 | -45 ± 1 |
| C#CC1=PC1O | 40 ± 1 | -31 ± 1 |

---

C=[O+][O-].CC(=O)OCO

| product | barrier (kcal/mol) | reaction energy (kcal/mol) |
|---|---|---|
| CC1(OCO)OCOO1 | 0 ± 1 | -39 ± 1 |
| CC(=O)OCOCOO | 2 ± 1 | -47 ± 1 |
| C=C(OCO)OCOO | 14 ± 1 | -16 ± 1 |
| C=O.CC1(OCO)OO1 | 16 ± 1 | -14 ± 1 |

---

C=CNCF.O=C1PCC1Cl

| product | barrier (kcal/mol) | reaction energy (kcal/mol) |
|---|---|---|
| O[C@]1(C/C=N/CF)PC[C@@H]1Cl | 18 ± 1 | -17 ± 1 |
| CC(NCF)OC1=C(Cl)CP1 | 27 ± 1 | -11 ± 1 |
| O=C1C[C@H](NCF)[C@H](Cl)CP1 | 40 ± 1 | -39 ± 1 |
| FCNCCOC1=C(Cl)CP1 | 47 ± 1 | -2 ± 1 |